[3+2] cycloaddition, calculated (electronic energies, gas phase; relative to separate molecules; machine-learned potential)

(reaction energy, barrier; kJ/mol)
COOCc1ccccc1.O=[O+][O-] | COOC[C@@]12C=CC=C[C@@H]1OOO2 | -99 ± 3 | 50 ± 2
C=[O+][O-].COOCc1ccc(C#N)cc1 | COOC[C@@]12C=CC(C#N)=C[C@@H]1OOC2 | -128 ± 4 | 32 ± 4
C=[N+](C)[O-].COOCc1ccccc1 | COOCC1=CC=C[C@@H]2CN(C)O[C@H]12 | 5 ± 4 | 105 ± 4
C=[O+][O-].COOCc1ccc(C#N)cc1 | COOCC1=CC=C(C#N)[C@@H]2COO[C@H]12 | -143 ± 5 | 37 ± 4
C=[N+]=[N-].COOCc1ccc(F)cc1 | COOC[C@@]12C=CC(F)=C[C@@H]1N=NC2 | -19 ± 4 | 113 ± 4
C=[O+][O-].COOCOC(C)=O | COOCOC1(C)OCOO1 | -171 ± 2 | 19 ± 2